Computed reactions, easiest found (gas phase, electronic energies; products apart; closed-shell steps only)

{
 "reactant": "OCC/C=C/CS",
 "reactions_kcal_mol": [
  {
   "product": "C=CCCS.C=O",
   "barrier": 47.8,
   "reaction_energy": 21.1,
   "error": 0.5,
   "type": "loss of formaldehyde"
  },
  {
   "product": "OCCCC1CS1",
   "barrier": 57.3,
   "reaction_energy": -2.6,
   "error": 0.5
  },
  {
   "product": "C=C/C=C/CS.O",
   "barrier": 69.7,
   "reaction_energy": 8.6,
   "error": 0.5,
   "type": "loss of water"
  },
  {
   "product": "SCCC1CCO1",
   "barrier": 72.1,
   "reaction_energy": 9.1,
   "error": 0.5
  },
  {
   "product": "SCC1CCCO1",
   "barrier": 73.4,
   "reaction_energy": -10.6,
   "error": 0.5
  },
  {
   "product": "C/C=C/CS.C=O",
   "barrier": 94.7,
   "reaction_energy": 18.9,
   "error": 0.5,
   "type": "loss of formaldehyde"
  }
 ]
}

{
 "reactant": "CS(=O)/C=C/CS",
 "reactions_kcal_mol": [
  {
   "product": "C[S+](O)[CH-]C1CS1",
   "barrier": 30.5,
   "reaction_energy": 22.5,
   "error": 0.5
  },
  {
   "product": "C[S+](O)/[C-]=C/CS",
   "barrier": 51.0,
   "reaction_energy": 38.0,
   "error": 0.5,
   "type": "[1,3] hydrogen shift"
  },
  {
   "product": "[CH2-][S+](O)/C=C/CS",
   "barrier": 51.3,
   "reaction_energy": 29.5,
   "error": 0.5,
   "type": "[1,3] hydrogen shift"
  },
  {
   "product": "CS(=O)CC1CS1",
   "barrier": 56.0,
   "reaction_energy": -3.6,
   "error": 0.5
  },
  {
   "product": "C[S+](O)/C=C/[CH-]S",
   "barrier": 60.9,
   "reaction_energy": 20.8,
   "error": 0.5,
   "type": "[1,5] hydrogen shift"
  }
 ]
}

{
 "reactant": "CO/C=C/CS",
 "reactions_kcal_mol": [
  {
   "product": "C=CC(S)OC",
   "barrier": 45.6,
   "reaction_energy": 2.5,
   "error": 0.5,
   "type": "[1,3] shift of a group"
  },
  {
   "product": "COC1CCS1",
   "barrier": 54.4,
   "reaction_energy": -1.8,
   "error": 2.0
  },
  {
   "product": "COCC1CS1",
   "barrier": 61.6,
   "reaction_energy": 0.7,
   "error": 0.4
  }
 ]
}

{
 "reactant": "N/C=C\\CS",
 "reactions_kcal_mol": [
  {
   "product": "C=CC=N.S",
   "barrier": 34.6,
   "reaction_energy": 17.9,
   "error": 0.3,
   "type": "loss of hydrogen sulfide"
  },
  {
   "product": "NCC1CS1",
   "barrier": 60.8,
   "reaction_energy": 1.6,
   "error": 0.4
  },
  {
   "product": "N=C/C=C\\S.[H][H]",
   "barrier": 68.8,
   "reaction_energy": 32.2,
   "error": 0.4,
   "type": "loss of hydrogen"
  }
 ]
}

{
 "reactant": "O=C(O)/C=C\\CS",
 "reactions_kcal_mol": [
  {
   "product": "OC(O)=CC1CS1",
   "barrier": 27.5,
   "reaction_energy": 18.5,
   "error": 0.5
  },
  {
   "product": "OC(O)=C/C=C/S",
   "barrier": 39.7,
   "reaction_energy": 21.3,
   "error": 0.5,
   "type": "[1,5] hydrogen shift"
  },
  {
   "product": "OC1(O)C=CCS1",
   "barrier": 42.9,
   "reaction_energy": 8.8,
   "error": 0.5
  },
  {
   "product": "O=C(O)CC1CS1",
   "barrier": 56.4,
   "reaction_energy": -2.6,
   "error": 0.5
  },
  {
   "product": "O.O=C=C/C=C/S",
   "barrier": 63.3,
   "reaction_energy": 35.2,
   "error": 0.5,
   "type": "loss of water"
  },
  {
   "product": "OC(O)=C=CCS",
   "barrier": 79.6,
   "reaction_energy": 44.1,
   "error": 0.5,
   "type": "[1,3] hydrogen shift"
  }
 ]
}

{
 "reactant": "O=C(O)C/C=C/CS",
 "reactions_kcal_mol": [
  {
   "product": "O=C(O)CCC1CS1",
   "barrier": 57.8,
   "reaction_energy": -4.8,
   "error": 0.6
  },
  {
   "product": "C=C/C=C\\C(=O)O.S",
   "barrier": 69.8,
   "reaction_energy": 16.9,
   "error": 0.6,
   "type": "loss of hydrogen sulfide"
  },
  {
   "product": "O=C1CCC(CS)O1",
   "barrier": 71.8,
   "reaction_energy": -8.9,
   "error": 0.6
  },
  {
   "product": "O.O=C=C/C=C/CS",
   "barrier": 75.6,
   "reaction_energy": 33.9,
   "error": 0.6,
   "type": "loss of water"
  },
  {
   "product": "C/C=C/CS.O=C=O",
   "barrier": 76.2,
   "reaction_energy": -5.8,
   "error": 0.6,
   "type": "loss of carbon dioxide"
  },
  {
   "product": "C=CC1CS1.O=CO",
   "barrier": 79.3,
   "reaction_energy": 25.8,
   "error": 0.6,
   "type": "loss of formic acid"
  },
  {
   "product": "O[C@H]1C=C[C@@H](CS)O1",
   "barrier": 83.4,
   "reaction_energy": 17.6,
   "error": 0.6
  },
  {
   "product": "O[C@H]1C=C[C@H](CS)O1",
   "barrier": 93.8,
   "reaction_energy": 17.7,
   "error": 2.1
  }
 ]
}